Calculated reaction path (electronic energies, gas phase; ±3 kJ/mol)

C=CC(C)(Cl)C#CCCN → C=C=CC(C)(Cl)C=C.C=N

Start (Å)
C 2.55 -0.59 0.58
C 2.49 0.70 0.25
C 1.32 1.38 -0.40
C 0.84 2.55 0.44
Cl 1.94 2.06 -1.98
C 0.23 0.47 -0.71
C -0.69 -0.28 -0.94
C -1.81 -1.19 -1.16
C -2.60 -1.43 0.13
N -1.84 -1.98 1.24
H 1.72 -1.26 0.36
H 3.42 -1.00 1.07
H 3.33 1.36 0.46
H 1.67 3.23 0.63
H 0.05 3.09 -0.08
H 0.46 2.17 1.39
H -1.43 -2.14 -1.54
H -2.47 -0.78 -1.93
H -3.04 -0.49 0.46
H -3.43 -2.11 -0.09
H -1.06 -1.38 1.45
H -1.45 -2.88 0.99

Saddle point (Å), 216 kJ/mol above the start
C 2.37 -0.98 0.61
C 2.34 0.33 0.41
C 1.19 1.10 -0.19
C 0.83 2.28 0.70
Cl 1.81 1.79 -1.76
C 0.00 0.26 -0.43
C -0.81 -0.12 -1.33
C -1.89 -0.82 -1.73
C -2.44 -1.36 0.34
N -1.43 -1.17 1.19
H 1.54 -1.61 0.32
H 3.23 -1.46 1.05
H 3.19 0.95 0.69
H 1.70 2.90 0.89
H 0.06 2.88 0.22
H 0.45 1.91 1.65
H -1.74 -1.77 -2.23
H -2.80 -0.29 -1.99
H -3.21 -0.60 0.33
H -2.71 -2.35 0.01
H -0.63 -0.32 0.63
H -0.86 -2.01 1.25

Product (Å), 86 kJ/mol from the start
C 2.40 -0.82 0.43
C 2.29 0.49 0.25
C 1.04 1.21 -0.19
C 0.67 2.30 0.81
Cl 1.43 2.02 -1.75
C -0.13 0.27 -0.36
C -0.77 0.05 -1.48
C -1.42 -0.19 -2.59
C -2.43 -2.18 0.94
N -1.56 -1.88 1.82
H 1.57 -1.49 0.26
H 3.33 -1.25 0.77
H 3.13 1.15 0.43
H 1.52 2.96 0.97
H -0.17 2.88 0.44
H 0.40 1.84 1.76
H -1.12 -0.99 -3.25
H -2.26 0.42 -2.88
H -2.43 -1.63 0.01
H -3.18 -2.95 1.07
H -0.46 -0.23 0.54
H -1.67 -2.47 2.65

Bond lengths, start to saddle to product (Å; atoms in order): C8-C9 1.54, 2.21, 4.18; N10-H21 1.01, 1.30, 2.36; C6-H21 3.12, 1.37, 1.09